Computed reactions and barriers (electronic energies, gas phase; reactants and products apart; machine-learned potential, ±0.7 kcal/mol)

C=[N:1]C(O)(SC)C(=O)[NH:2]N>>C=[NH+:1]C(O)(SC)/C([O-])=[N:2]/N
broken N2–H3; formed N1–H3
energy change +30.8 kcal/mol, Ea = 31.3 kcal/mol

NNC(=O)[C:2](O)(N=[CH2:1])[S:3][CH3:4]>>NNC(=O)/[C:2](O)=N/[CH3:1].[S:3]=[CH2:4]
broken C2–S3, C4–H5; formed C1–H5
energy change +23.0 kcal/mol, Ea = 36.2 kcal/mol

C=[N:1][C:2](SC)(C(=O)NN)[OH:3]>>C=[NH:1].CS[C:2](C(=O)NN)=[O:3]
broken N1–C2, O3–H4; formed N1–H4
energy change +8.5 kcal/mol, Ea = 41.6 kcal/mol

CS[C:2](O)(N=[CH2:1])[C:3](=O)[NH:4]N>>CS/[C:2](O)=N/[CH3:1].N[N:4]=[C:3]=O
broken C2–C3, N4–H5; formed C1–H5
energy change +20.2 kcal/mol, Ea = 74.2 kcal/mol


CS/N=C/[C:2](C)([BH:1]C)[PH2:3]>>CS/N=C/[CH:2](C)[B:1](C)[PH2:3]
broken B1–H4, C2–P3; formed B1–P3, C2–H4
energy change -7.5 kcal/mol, Ea = 37.0 kcal/mol


CC(/C=[N:4]/Cl)=[CH2:3].CC(O)N=[C:2]=[CH2:1]>>CC1=C[N:4](Cl)/[C:2](=N\C(C)O)[CH2:1][CH2:3]1
formed C1–C3, C2–N4
energy change -39.0 kcal/mol, Ea = 27.2 kcal/mol

CC(O)[N:2]=C=[CH2:1].C[C:4](/C=N/Cl)=[CH2:3]>>C[C@@H](O)[N:2](C#[CH:1])[CH2:3][C@@H:4](C)/C=N/Cl
broken C1–H5; formed N2–C3, H5–C4
energy change -0.3 kcal/mol, Ea = 49.5 kcal/mol


CO[BH:3][C:4](=O)F.ClC1C[O:1][CH:2]=N1>>CO[BH:3][O:1]CC(Cl)/N=[CH:2]\[C:4](=O)F
broken O1–C2, B3–C4; formed O1–B3, C2–C4
energy change -27.4 kcal/mol, Ea = 49.1 kcal/mol

CO[BH:4]C(=O)F.Cl[CH:1]1N=C[O:3][CH2:2]1>>CO[BH-:4](C(=O)F)[O:3]C=[N+]=[C:1](Cl)[CH3:2]
broken C1–H5, C2–O3; formed C2–H5, O3–B4
energy change -8.6 kcal/mol, Ea = 59.2 kcal/mol